Lowest calculated barriers found (gas phase, no zero-point energy; relative to separate molecules; products apart, ions in contact)

C/N=C(/C)C=O.SC1=CN1
- CN[C@@](C)(C=O)[C@H]1NC1=S: Ea = 6 ± 3 kJ/mol; reaction energy -260 ± 3 kJ/mol
C=CN1CSN=NC1Cl
- C=C/[N+](=C/Cl)C[S-].N#N: Ea = 47 ± 3 kJ/mol; reaction energy -53 ± 3 kJ/mol
- C=CN1C[SH+][N-]N=C1Cl: Ea = 201 ± 3 kJ/mol; reaction energy 135 ± 3 kJ/mol
- Cl/C=N\N1CC=NCS1: Ea = 229 ± 9 kJ/mol; reaction energy -6 ± 3 kJ/mol
- C=CN=C.S=N/N=C\Cl: Ea = 231 ± 3 kJ/mol; reaction energy 191 ± 3 kJ/mol
N#C/C(F)=C/SC(N)Br
- N#C/C(F)=C/SC=[NH2+].[Br-]: Ea = 98 ± 3 kJ/mol; reaction energy 47 ± 3 kJ/mol
- N#C/C(F)=C/S.N=CBr: Ea = 166 ± 3 kJ/mol; reaction energy 76 ± 3 kJ/mol
- N#CC(F)C=S.N=CBr: Ea = 191 ± 3 kJ/mol; reaction energy 104 ± 3 kJ/mol
CP(C)(=O)CC(O)CC(F)(F)F
- CP1(C)(O)CC(CC(F)(F)F)O1: Ea = 129 ± 4 kJ/mol; reaction energy 93 ± 4 kJ/mol
- CP1(C)(O)CC(O)C1C(F)(F)F: Ea = 230 ± 4 kJ/mol; reaction energy 206 ± 4 kJ/mol
- CP(C)(O)=CC(O)CC(F)(F)F: Ea = 252 ± 4 kJ/mol; reaction energy 159 ± 4 kJ/mol
- CP(C)(=O)/C=C/CC(F)(F)F.O: Ea = 296 ± 4 kJ/mol; reaction energy 75 ± 4 kJ/mol
- CP(C)(C)=O.O=CCC(F)(F)F: Ea = 399 ± 4 kJ/mol; reaction energy 84 ± 4 kJ/mol
C#CN1C(=O)CC(=O)NC1=O
- C#CN1C(=O)CC(O)=NC1=O: Ea = 196 ± 3 kJ/mol; reaction energy 55 ± 3 kJ/mol
- C#CN1C(=O)CC(=O)N=C1O: Ea = 205 ± 3 kJ/mol; reaction energy 75 ± 3 kJ/mol
- C#Cn1c(=O)cc(O)[nH]c1=O: Ea = 272 ± 3 kJ/mol; reaction energy 35 ± 3 kJ/mol
- C#CNC(=O)NC(=O)C=C=O: Ea = 290 ± 3 kJ/mol; reaction energy 129 ± 3 kJ/mol
- C#CN=C=O.O=C1CC(=O)N1: Ea = 305 ± 3 kJ/mol; reaction energy 159 ± 3 kJ/mol
- C#C/N=C(\O)CC(=O)N=C=O: Ea = 344 ± 3 kJ/mol; reaction energy 96 ± 3 kJ/mol
- C#CN(C(C)=O)C(=O)N=C=O: Ea = 471 ± 3 kJ/mol; reaction energy 75 ± 3 kJ/mol
CC(N)(O)CB([O-])O
- C=[B-](O)O.CC(N)=O: Ea = 140 ± 2 kJ/mol; reaction energy 84 ± 2 kJ/mol
- CC(=N)CB([O-])O.O: Ea = 182 ± 2 kJ/mol; reaction energy 8 ± 2 kJ/mol
- C.N=C([O-])CB(O)O: Ea = 220 ± 2 kJ/mol; reaction energy -17 ± 2 kJ/mol
- CC(N)(O)C=[B-](O)O: Ea = 221 ± 2 kJ/mol; reaction energy 133 ± 2 kJ/mol
- C=C(C)N.[O-]B(O)O: Ea = 230 ± 2 kJ/mol; reaction energy -34 ± 2 kJ/mol
- [CH2-]C(N)(O)CB(O)O: Ea = 237 ± 2 kJ/mol; reaction energy 202 ± 2 kJ/mol